Addition, calculated (gas phase, electronic energies; relative to separate molecules; closed-shell steps only; from a machine-learned potential)

barrier, reaction energy in eV
C=P.O=C(O)C1CO1>>CPOC(=O)C1CO1  0.55 ± 0.02  -1.45 ± 0.02
CC/C=N/SC.N/C(=C/F)CO>>CC[C@@H](NSC)[C@H](F)C(=N)CO  1.04 ± 0.04  -1.06 ± 0.04
NO.O=C(O)C1CO1>>ONC(O)(O)C1CO1  1.34 ± 0.02  -0.15 ± 0.02
C#CC1CO1.CC(=O)O>>CC(=O)O/C=C/C1CO1  1.36 ± 0.02  -1.22 ± 0.02
C=P.c1ccc(CC2CO2)cc1>>PC[C@@H]1C=CC=C/C1=C/[C@H]1CO1  1.39 ± 0.04  0.20 ± 0.04
NC(P)C(=O)F.NNC(=O)F>>N[C@@H](P)[C@](O)(F)NNC(=O)F  1.51 ± 0.03  -0.29 ± 0.03
C=NC(C)C=S.CNN=C=O>>CNNC(=O)C/N=C(/C)C=S  1.59 ± 0.03  -1.38 ± 0.03
O=CC1CO1.c1cc[nH]c1>>O[C@@H]([C@@H]1C=CN=C1)[C@H]1CO1  1.62 ± 0.03  -0.01 ± 0.03
COc1ccc(C2CO2)cc1.Cl>>COC1=CC=C([C@@H]2CO2)[C@@H](Cl)C1  1.90 ± 0.04  0.47 ± 0.04
C#[N+][O-].C1CO1>>O/N=C\C1CO1  1.90 ± 0.02  -1.54 ± 0.02
C=CC1CO1.COO>>COO[C@@H](C)[C@@H]1CO1  1.95 ± 0.01  -0.90 ± 0.01
COc1ccc(C2CO2)cc1.Cl>>COC1=CC=C([C@@H]2CO2)C[C@@H]1Cl  1.95 ± 0.04  0.65 ± 0.04
C#CCC1CO1.CCO>>C=C(CC1CO1)OCC  2.16 ± 0.02  -1.54 ± 0.02
C1=CCC=C1.O=C(O)C1CO1>>O=C(O)[C@@]1([C@@H]2C=CCC2)CO1  2.20 ± 0.02  -1.00 ± 0.02
C#N.N#CC1CO1>>N=CN=C=C1CO1  2.25 ± 0.02  1.40 ± 0.02
C=CC=C.ClCC1CO1>>C/C=C\C[C@@H](Cl)[C@H]1CO1  2.25 ± 0.09  -1.01 ± 0.03
C1=CCC=C1.O=CC1CO1>>O=C[C@@H]1O[C@H]1[C@@H]1C=CCC1  2.25 ± 0.02  -1.01 ± 0.02
CC#CC1CO1.Oc1ccccc1>>C/C(=C\C1CO1)Oc1ccccc1  2.38 ± 0.02  -1.28 ± 0.02
CS.c1coc(C2CO2)c1>>SC[C@@]1([C@H]2CO2)C=CCO1  2.63 ± 0.03  -0.17 ± 0.03
C=C(C)C1CO1.c1c[nH]cn1>>C/C(CN1C=CNC1)=C1/CO1  2.64 ± 0.03  1.08 ± 0.03
C=C/C=C/OC.CC(=O)CC1CO1>>CO/C=C/[C@@H](C)[C@]1(CC(C)=O)CO1  2.68 ± 0.09  -1.00 ± 0.02
CSC1CO1.c1c[nH]cn1>>C1=NCN[C@@H]1CS[C@@H]1CO1  2.73 ± 0.03  0.26 ± 0.03
C1CO1.O=P(O)(O)O>>OP(O)(O)(O)C1CO1  2.80 ± 0.02  1.04 ± 0.03
CS.c1coc(C2CO2)c1>>SC[C@@H]1C=C[C@@H]([C@@H]2CO2)O1  2.85 ± 0.03  -0.21 ± 0.03
C=CC1CO1.Oc1ccccc1>>C=C([C@@H]1C=CCC(O)=C1)[C@@H]1CO1  2.89 ± 0.02  0.39 ± 0.02